Calculated relative energies of isomers, kcal/mol (electronic energies, gas phase; best shapes found; machine-learned potential, ±0.7 kcal/mol)

CN[Si@H]1CPCCC[C@H]1C  0.0
C[C@H]1N(C)PCCC[Si@@H]1C  16.2
CN[C@H](C)[Si@@H]1CCCPC1  17.3
C=CCPC[SiH2]C(C)NC  45.2
C=PCCC[SiH2]C(C)NC  49.1

CC1CNC(F)=CC1=O  0.0
CC1CN=C(F)C=C1O  6.2
CC1CNC(F)=C=C1O  46.0